Computed activation energies (gas phase, electronic energies; relative to separate molecules; ±0.5 kcal/mol)

**C=C(C#N)C#N.O=C1NSSN1**
→ N#CC(C#N)COC1=NSSN1: Ea = 26 kcal/mol

**CC1N=COCS1**
→ C/C=N/C=O.C=S: Ea = 37 kcal/mol
→ C/C=N\C=O.C=S: Ea = 40 kcal/mol
→ C=CSCOC=N: Ea = 74 kcal/mol
→ C=NC(C)SC=O: Ea = 78 kcal/mol